Computed reactant, transition state and product (gas phase, no zero-point energy; ±0.7 kcal/mol)

O=CC(CC(F)F)c1ccc(F)cc1 → O/C=C(/CC(F)F)c1ccc(F)cc1 ([1,3] hydrogen shift)

Reactant (Å):
C 1.36 -0.83 -1.09
C 0.02 -0.09 -1.02
C 0.11 1.31 -1.61
O -0.71 1.78 -2.34
C 1.72 -1.21 -2.50
F 1.89 -0.10 -3.26
F 2.90 -1.89 -2.50
C -0.50 0.07 0.39
C 0.33 0.06 1.51
C -0.19 0.26 2.78
C -1.54 0.47 2.92
F -2.05 0.66 4.15
C -2.40 0.50 1.84
C -1.87 0.31 0.57
H 2.17 -0.21 -0.71
H 1.31 -1.74 -0.49
H -0.73 -0.62 -1.61
H 0.99 1.90 -1.26
H 0.98 -1.84 -2.99
H 1.39 -0.12 1.40
H 0.45 0.24 3.66
H -3.46 0.68 1.99
H -2.52 0.34 -0.29

Transition state (Å), 70.5 kcal/mol above it:
C 1.45 -0.83 -1.01
C 0.18 0.01 -0.97
C 0.21 1.26 -1.67
O -0.92 1.49 -2.22
C 1.77 -1.26 -2.41
F 1.99 -0.15 -3.19
F 2.92 -1.99 -2.43
C -0.46 0.13 0.39
C 0.33 0.07 1.54
C -0.22 0.18 2.82
C -1.59 0.38 2.93
F -2.13 0.49 4.15
C -2.41 0.45 1.82
C -1.84 0.31 0.56
H 2.33 -0.31 -0.62
H 1.31 -1.73 -0.41
H -1.08 0.33 -1.86
H 1.01 1.99 -1.81
H 0.98 -1.84 -2.89
H 1.40 -0.07 1.46
H 0.39 0.13 3.70
H -3.47 0.58 1.95
H -2.49 0.33 -0.30

Product (Å), at 4.5 kcal/mol:
C 1.56 -0.75 -0.98
C 0.40 0.21 -0.86
C 0.06 1.07 -1.83
O -0.95 1.98 -1.77
C 1.96 -1.09 -2.39
F 2.57 -0.04 -3.01
F 2.87 -2.10 -2.37
C -0.35 0.17 0.42
C 0.31 0.34 1.64
C -0.37 0.29 2.85
C -1.74 0.05 2.82
F -2.41 -0.01 3.98
C -2.43 -0.12 1.64
C -1.72 -0.07 0.44
H 2.46 -0.38 -0.48
H 1.29 -1.69 -0.50
H -1.35 1.94 -0.90
H 0.59 1.13 -2.77
H 1.12 -1.40 -3.02
H 1.38 0.53 1.65
H 0.13 0.42 3.79
H -3.49 -0.32 1.66
H -2.25 -0.23 -0.49

Bond lengths, start to saddle to product (Å; atoms in order): C2-H17 1.09, 1.58, 2.46; O4-H17 2.52, 1.23, 0.96


N#CCC(S)C=O → N#CC[C@@H]1S[C@@H]1O

Reactant (Å):
C 0.48 -0.75 0.71
C 0.30 -0.24 -0.73
C -1.18 -0.10 -1.03
O -1.74 0.92 -1.32
C -0.02 0.21 1.70
N -0.43 0.98 2.45
S 1.24 1.26 -1.08
H -0.06 -1.69 0.84
H 1.53 -0.94 0.90
H 0.69 -1.01 -1.39
H -1.75 -1.05 -0.93
H 0.25 2.10 -0.74

Transition state (Å), 36.9 kcal/mol above it:
C 0.54 -0.70 0.80
C 0.40 -0.38 -0.71
C -0.97 -0.06 -1.13
O -1.50 1.05 -0.85
C -0.04 0.33 1.66
N -0.56 1.13 2.31
S 1.24 1.15 -1.21
H 0.08 -1.66 1.05
H 1.61 -0.77 1.00
H 0.75 -1.26 -1.26
H -1.61 -0.75 -1.68
H -0.65 1.62 -0.61

Product (Å), at 3.5 kcal/mol:
C 0.55 -0.67 0.84
C 0.40 -0.59 -0.67
C -0.73 0.11 -1.31
O -1.73 0.73 -0.59
C 0.24 0.57 1.55
N -0.03 1.55 2.09
S 0.89 0.92 -1.55
H -0.11 -1.45 1.22
H 1.57 -0.96 1.09
H 0.73 -1.50 -1.15
H -1.14 -0.33 -2.21
H -1.34 1.31 0.07

Bond lengths, start to saddle to product (Å; atoms in order): S7-H12 1.34, 2.04, 2.79; C3-S7 2.78, 2.52, 1.83; O4-H12 2.39, 1.05, 0.96